Partners for COCC1=CC(=O)NC1=O: lowest computed barriers found (gas phase, no zero-point energy; relative to the pair in contact; products in contact; closed-shell steps only; ±0.8 kcal/mol)

| partner | products | barrier (kcal/mol) | reaction energy (kcal/mol) |
|---|---|---|---|
| methanethiolate | COCC1=CC([O-])=NC1=O.CS | 0.7 | -4.7 |
| chloride | COC1(CCl)C=C([O-])NC1=O | 37.2 | +16.0 |
| acetate | COCC1(OC(C)=O)C=C([O-])NC1=O | 10.2 | +9.4 |
| bromide | COCC1=CC(O)=NC1=O.[Br-] | 26.3 | +13.1 |
| acetylium | C=C=[O+][C@H]1C(=O)NC(=O)[C@@H]1COC | 56.1 | +38.8 |